Isomers by computed energy, kcal/mol (gas phase, electronic energies; best shapes found; machine-learned potential)

isomer,energy
CN1S[C@]2(C)CC[C@H]1C2,0.0
C[C@H]1C[C@H]2C[C@@H]1SN2C,2.0 ± 0.6
CC1=CCC(N(C)S)C1,11.3 ± 0.6
C=C/C(C)=C\CN(C)S,28.1 ± 0.6

isomer,energy
CSCC(=O)C(=O)CS(C)(=O)=O,0.0
CS/C=C(\O)C(=O)CS(C)(=O)=O,0.4 ± 0.8
CSCC1(O)OS(C)(=O)=CC1=O,24.2 ± 0.9
C/[S+]=C\C([O-])=C(/O)CS(C)(=O)=O,30.9 ± 2.2
CSCC(=O)C(=O)C=S(C)(=O)O,31.5 ± 0.8
C=S1(=O)CC(=O)C(O)(CSC)O1,41.0 ± 0.9
C=S(=O)(O)CC(=O)C(=O)CSC,45.8 ± 0.8

isomer,energy
C#CC1=C(C)SC(=O)C1,0.0
C=C=C1CC(=O)SC1=C,4.8 ± 0.6
C=C=C1CC(=S)OC1=C,18.4 ± 0.6
C#CC(=C=C)CC(=O)S,40.4 ± 0.6
C#CC(=C=C)CC(O)=S,43.0 ± 0.6
C=C1C2=C=COC1(S)C2,93.0 ± 0.6

isomer,energy
CC1CC(=O)/C(=C\Cl)O1,0.0
O=C1CCCO/C1=C\Cl,0.4 ± 0.6
C=CCC(=O)C(=O)CCl,5.5 ± 0.6
C=CCC(=O)/C(O)=C/Cl,6.1 ± 0.6
C=CCC(=O)/C(O)=C\Cl,9.5 ± 0.6
C=CCC1(O)O/C1=C/Cl,40.2 ± 0.6

isomer,energy
C=C(O[SiH3])C(=O)CBr,0.0
O=C(C[SiH3])C(=O)CBr,12.8 ± 0.6
O=C(C[SiH3])/C(O)=C/Br,16.3 ± 0.6
O=C(CBr)/C(O)=C/[SiH3],16.3 ± 0.6
O=C(C[SiH3])/C(O)=C\Br,19.4 ± 0.6
C=C1OC1(CBr)O[SiH3],28.5 ± 0.6
O=C(CBr)C1(O)C[SiH2]1,32.8 ± 0.6
OC1(CBr)O/C1=C/[SiH3],45.1 ± 0.6
OC1(C[SiH3])O/C1=C/Br,50.9 ± 0.6
O=C(C[SiH2-])C(=[OH+])CBr,64.8 ± 2.1

isomer,energy
C=CSC(=C)CC(C)=O,0.0
C=CSC(=C)/C=C(\C)O,7.4 ± 0.6
C=CSC(=C)CC(=C)O,10.1 ± 0.6
C=C(/C=C(/C)[O-])/[S+]=C\C,41.0 ± 2.1

isomer,energy
CSC(C)(CS)C(C)=O,0.0
CO[C@H](C)[C@@]1(SC)CS1,23.0 ± 0.6
CO/C(C)=C(/CS)SC,23.9 ± 0.6

isomer,energy
CCC(C=O)CNC(C)=O,0.0
CC1=NC[C@H]([C@@H](C)CO)O1,9.1 ± 0.7
C[C@H]1CO[C@]2(C)NC[C@H]1O2,9.5 ± 0.7
CC1=NC[C@@H](O)[C@@H](C)CO1,16.7 ± 0.7
CNC1(C)OC=C(C)CO1,24.8 ± 0.7
C=C1NC[C@H]([C@@H](C)CO)O1,25.1 ± 0.7

isomer,energy
CC1(O)CC(=O)/C(=C/S)O1,0.0
CC(=O)CC(=O)C(=O)CS,2.7 ± 0.7
CC(=O)CC1(O)SCC1=O,5.4 ± 0.7
CC(=O)CC(=O)C1(O)CS1,5.8 ± 0.7
CC(=O)C/C(O)=C(\O)C=S,6.6 ± 0.7
C/C(O)=C\C(=O)C(=O)CS,6.8 ± 0.7
CC(=O)/C=C(/O)C(=O)CS,9.2 ± 0.7
C=C1CC(=O)C(O)(CS)O1,10.1 ± 0.7
C=C(O)CC(=O)C(=O)CS,14.6 ± 0.7

isomer,energy
O=C1CCC(O)(C(=O)CCCl)O1,0.0
O=C(O)CCC(=O)C(=O)CCCl,0.3 ± 0.8
O=C(O)CCC(=O)/C(O)=C/CCl,2.9 ± 0.8
O=C(O)CCC(=O)/C(O)=C\CCl,8.1 ± 0.8
O=C(O)C/C=C(/O)C(=O)CCCl,10.3 ± 0.8
O=C(CCCl)C1=CCC(O)(O)O1,17.4 ± 0.8
O=C1CC=C(O)OC1(O)CCCl,19.7 ± 0.8
O=C(CCCl)C1(O)CC=C(O)O1,22.0 ± 0.8